Isomers, calculated energies in kcal/mol (gas phase, electronic energies; best shapes found; machine-learned potential)

CC#CC1(N=O)CSC(C)=N1  0.0
C=C1NC(C#CC)(N=O)CS1  9.3 ± 0.8
C=C=C1N(O)C12CSC(C)=N2  18.0 ± 0.8
C=C=C1N2[C@H](C)SC[C@@]12N=O  34.5 ± 0.8

CCN1CC(F)C(=N)O1  0.0
CCN1CC(F)=C(N)O1  14.5 ± 0.6
CCN(O)CC(F)=C=N  34.0 ± 0.6
CCN(O)CC1(F)C=N1  36.3 ± 0.6
CC[N+](=O)C/C(F)=C\[NH-]  43.9 ± 2.1

CC(C)C1CO[Si](C)(C)C1  0.0
CC(C)/C=C/O[Si](C)(C)C  10.7 ± 0.7
CC(C)=CCO[Si](C)(C)C  13.2 ± 0.7

N/C([O-])=C\F  0.0
[NH-]/C(O)=C\F  13.5 ± 0.4
N/C(O)=[C-]\F  38.5 ± 0.3

CN/C(S)=C(\Cl)C(C)C(C)=O  0.0
CNC(=S)[C@]1(Cl)[C@H](C)[C@]1(C)O  2.9 ± 0.8
CN/C(S)=C(Cl)/C(C)=C(\C)O  7.8 ± 0.8

OCC1(CO)NC1F  0.0
C=C(CO)C(F)NO  22.0 ± 0.6
C[C@]1(CO)ON[C@H]1F  27.6 ± 0.6
C[C@]1([C@H](F)NO)CO1  29.1 ± 0.6